Computed reactions, easiest found (gas phase, no zero-point energy; reactants and products apart; closed-shell steps only; from a machine-learned potential)

reaction, barrier, reaction energy (kcal/mol)
C=COC1C=C1>>O=CCC1C=C1,30 ± 1,-14 ± 1
C=COC1C=C1>>C1=CC1.C=C=O,46 ± 1,8 ± 1
C#CC[C@@](C)(O)[C@](C)(O)F>>C#CCC(C)(O)C(C)=O.F,45 ± 1,10 ± 1
C#CC[C@@](C)(O)[C@](C)(O)F>>C=C=C.CC(=O)C(C)(O)F,49 ± 1,14 ± 1
C#CC[C@@](C)(O)[C@](C)(O)F>>C#CCC(C)(O)C(=C)O.F,59 ± 1,23 ± 1
C#CC[C@@](C)(O)[C@](C)(O)F>>C=C1C[C@@](C)(O)[C@@](C)(F)O1,64 ± 1,-27 ± 1
C#CC[C@@](C)(O)[C@](C)(O)F>>C#CCC(C)(O)C(=C)F.O,76 ± 1,27 ± 1
C#CC[C@@](C)(O)[C@](C)(O)F>>C=C1C[C@@](C)(O)[C@](O)(F)C1,78 ± 2,-28 ± 1
C#CC[C@@](C)(O)[C@](C)(O)F>>C#CCC(C)O.CC(=O)F,89 ± 1,8 ± 1
C=NC1=[NH+]C(C)(C)[BH-](Cl)CO1>>C=NC1=NC(C)(C)BCO1.Cl,44 ± 1,44 ± 1
C=NC1=[NH+]C(C)(C)[BH-](Cl)CO1>>C=NC1OC[BH-](Cl)[N+]1=C(C)C,98 ± 2,-7 ± 1
CC(F)C(=O)O.FC12O[C]N1S2>>CC(F)C(=O)OC(=O)NC(F)=S,2 ± 1,-119 ± 1
CCC=C=C(C)C(C)N>>C=CN.CC#CCCC,60 ± 1,21 ± 1
CCC=C=C(C)C(C)N>>CC=C=CCC.CC=N,75 ± 1,20 ± 1
C[C@@]12PN1[C@@H]2Br>>C/C(=C\Br)N=P,28 ± 1,-15 ± 1
C[C@@]12PN1[C@@H]2Br>>CC(=P)/N=C\Br,47 ± 2,-16 ± 1
C[C@@]12PN1[C@@H]2Br>>C=C1PNC1Br,66 ± 1,-16 ± 1
CSC1CCOCN1>>C1=CNCOC1.CS,55 ± 1,22 ± 1
CSC1CCOCN1>>C=NC(CCO)SC,65 ± 1,12 ± 1
CSC1CCOCN1>>C[NH+]1COCCC1[S-],77 ± 1,21 ± 1
CSC1CCOCN1>>CS/C=C/COCN,77 ± 1,16 ± 1
CSC1CCOCN1>>C=CC(NCO)SC,87 ± 1,12 ± 1
CSC1CCOCN1>>CCOC/N=C/SC,108 ± 1,11 ± 1
C=NC(CCC)=C(C)C>>C=C(C)/C(CCC)=N\C,37 ± 1,-1 ± 1
C=NC(CCC)=C(C)C>>C=C.C=NC(=C)C(C)C,59 ± 1,26 ± 1
C=NC(CCC)=C(C)C>>C=CC.CN=C=C(C)C,62 ± 1,31 ± 1
C=NC(CCC)=C(C)C>>CCCC1=NCCC1C,73 ± 1,-23 ± 1
C=C(C)CCF.CN1C=C1S>>C=C(CCF)CC1(S)CN1C,13 ± 1,-64 ± 1
C=C(C)CCF.CN1C=C1S>>C=C(C)CCF.CN1CC1=S,40 ± 1,-41 ± 1
C=CC/C=C/C(=C)C>>C=CCC1C=C(C)C1,46 ± 1,10 ± 1
C=CC/C=C/C(=C)C>>CC1=C[C@@H]2C[C@@H]2CC1,47 ± 1,-13 ± 1
C=CC/C=C/C(=C)C>>C=C[C@@H]1C[C@@H]1C(=C)C,64 ± 1,8 ± 1
C=CC/C=C/C(=C)C>>C=C/C=C/CC(=C)C,78 ± 1,-1 ± 1
C=CC/C=C/C(=C)C>>C=C(C)C1C=CCC1,106 ± 1,-13 ± 1
C=C1N(C)COC1(C)COS>>CN1CO[C@@]2(C)COS[C@@]12C,24 ± 1,-19 ± 1
C=C1N(C)COC1(C)COS>>CN1CO[C@@]2(C)COSC[C@H]12,71 ± 2,-12 ± 1
C=C1N(C)COC1(C)COS>>C/C(COS)=C(\C)N(C)C=O,78 ± 1,-12 ± 1
C=C1N(C)COC1(C)COS>>C=C(C(C)COS)N(C)C=O,85 ± 2,-10 ± 1
CCOOC1(Cl)CC1>>CCOCCC(=O)Cl,25 ± 2,-81 ± 1
CCOOC1(Cl)CC1>>CCOOC1=CC1.Cl,63 ± 1,46 ± 1